Isomers by computed energy, kJ/mol (electronic energies, gas phase; best shapes found; ±2 kJ/mol)

C/C(F)=C1/CSCS1 < C=C(F)/C(S)=C/SC < C=C(F)C(=S)CSC < CSCC1=C(F)CS1 < CSC1S/C1=C(/C)F < [CH2-][S+]1C/C(=C(\C)F)S1
0, 65, 78, 85, 99, 184